[R]C(C)O[N+](=O)[O-]: calculated barriers for 36 substituents R (gas phase, electronic energies; products apart; closed-shell steps only; lowest routes found; from a machine-learned potential)

R = phenoxy: CC(Oc1ccccc1)O[N+](=O)[O-] → CC(=O)Oc1ccccc1.O=NO

barrier, reaction energy (kcal/mol)
dihydroxyboryl: 40.8 ± 0.7, -18.9 ± 0.6
chloro: 41.3 ± 0.6, -29.5 ± 0.5
silyl: 41.4 ± 0.6, -17.3 ± 0.5
formyl: 41.4 ± 0.6, -20.6 ± 0.6
methylsulfinyl: 41.5 ± 0.7, -23.8 ± 0.7
acetamido: 42.1 ± 0.8, -31.5 ± 0.7
methoxy: 42.2 ± 0.6, -38.6 ± 0.6
mercapto: 42.9 ± 0.6, -28.7 ± 0.5
acetoxy: 43.0 ± 0.8, -26.1 ± 0.7
2-furyl: 43.0 ± 0.8, -24.9 ± 0.8
phenoxy: 43.4 ± 0.9, -35.4 ± 0.9
4-chlorophenyl: 43.5 ± 0.9, -24.2 ± 0.9
4-methoxyphenyl: 43.7 ± 1.0, -24.8 ± 1.0
carboxy: 43.7 ± 0.7, -20.7 ± 0.6
trifluoromethoxy: 43.8 ± 0.8, -32.7 ± 0.8
4-(trifluoromethyl)phenyl: 43.8 ± 1.2, -23.6 ± 1.1
ethynyl: 43.9 ± 0.6, -22.2 ± 0.6
propynyl: 43.9 ± 0.7, -22.8 ± 0.6
4-methylphenyl: 44.0 ± 1.0, -24.3 ± 0.9
phenyl: 44.0 ± 0.9, -24.0 ± 0.9
4-aminophenyl: 44.0 ± 0.9, -25.1 ± 0.9
4-pyridyl: 44.2 ± 0.9, -23.0 ± 0.8
hydroxy: 44.4 ± 0.5, -35.7 ± 0.5
2-oxopropyl: 44.6 ± 0.8, -21.5 ± 0.7
carboxymethyl: 44.7 ± 0.8, -20.9 ± 0.7
chloromethyl: 45.1 ± 0.6, -20.6 ± 0.6
allyl: 45.4 ± 0.7, -21.3 ± 0.6
isopropyl: 45.4 ± 0.7, -21.7 ± 0.6
propargyl: 45.5 ± 0.7, -20.9 ± 0.6
benzyl: 45.6 ± 1.0, -21.0 ± 0.9
ethyl: 45.7 ± 0.6, -22.0 ± 0.6
hydroxymethyl: 45.9 ± 0.6, -23.9 ± 0.6
cyanomethyl: 46.2 ± 0.7, -21.2 ± 0.6
cyclopropyl: 46.6 ± 0.6, -24.7 ± 0.6
2-hydroxyethyl: 47.3 ± 0.7, -23.8 ± 0.6
amino: 47.9 ± 0.5, -33.0 ± 0.5